Lowest calculated barriers found (electronic energies, gas phase; relative to separate molecules; from a machine-learned potential, ±0.5 kcal/mol)

# C=C/C=C\OC.CC(=O)OC=C=O

| product | barrier (kcal/mol) | reaction energy (kcal/mol) |
|---|---|---|
| C=C[C@H]1[C@@H](OC)C(=O)[C@@H]1OC(C)=O | 15 | -26 |
| CO/C=C\C(CC(C)=O)C(=O)C=O | 47 | -31 |